Reactions found by calculation (gas phase, electronic energies; products apart; from a machine-learned potential, ±3 kJ/mol)

reactant: CN[P:4]1C[CH:3]([O:2]C#[CH:1])[O:5]1
product: CN[P:4](C[CH:3]=[O:5])[CH:1]=C=[O:2]
bonds: broken O2–C3, P4–O5; formed C1–P4
barrier: 132 kJ/mol
reaction energy: -132 kJ/mol

reactant: CN[P:5]1O[CH:3]([O:2]C#[CH:1])[CH2:4]1
product: C(=[CH2:1])=[O:2].CN[P:5]12=[CH:4][CH:3]1O2
bonds: broken O2–C3, C4–H6; formed C1–H6, C3–P5
barrier: 134 kJ/mol
reaction energy: -42 kJ/mol

reactant: C#CO[CH:1]1[CH2:2][P:3](NC)[O:4]1
product: C#CO[CH:1]=[CH2:2].CN[P:3]=[O:4]
bonds: broken C1–O4, C2–P3
barrier: 158 kJ/mol
reaction energy: +16 kJ/mol

reactant: C#C[O:1][CH:2]1O[P:4](NC)[CH2:3]1
product: C#C[O:1][P:4](NC)O[CH:2]=[CH2:3]
bonds: broken O1–C2, C3–P4; formed O1–P4
barrier: 203 kJ/mol
reaction energy: -56 kJ/mol